Isomers, calculated energies in kcal/mol (electronic energies, gas phase; best shapes found; machine-learned potential)

| isomer | energy |
|---|---|
| C[C@]12C=C[C@H](CC1)C2 | 0.0 |
| CC1(C)C=CC=CC1 | 0.7 ± 0.3 |
| CC1=CC=CCCC1 | 3.5 ± 0.3 |
| CC1C=CC=CCC1 | 5.4 ± 0.3 |
| CC1=CCCC=CC1 | 7.6 ± 0.3 |
| C[C@@]12CCC=C[C@@H]1C2 | 8.8 ± 0.3 |
| C=C1CC=CCCC1 | 9.0 ± 0.3 |
| C=C/C=C/CC(=C)C | 21.0 ± 0.3 |

---

| isomer | energy |
|---|---|
| CNC(=C=CC=N)CNO | 0.0 |
| C/N=C(\C=C1/CN1)CNO | 6.7 ± 0.7 |
| C/N=C(/C=C1/CN1)CNO | 7.4 ± 0.7 |
| CNC(=C=C1CN1)CNO | 25.5 ± 0.7 |